Loss of acetylene, calculated (gas phase, electronic energies; closed-shell steps only; from a machine-learned potential)

barrier in kcal/mol
C=CC(C)C(C)=N>>C#C.C/C=C(/C)N  73.3 ± 0.5
C=CC(=C=NSC)CC>>C#C.CCC#CNSC  82.7 ± 0.6
C=CNC(C)C>>C#C.CC(C)N  114.0 ± 0.4
C=CC=C=COC>>C#C.C#CCOC  78.2 ± 0.3
C#CC(C)(C=C)OC(=O)ON>>C#C.C=C=C(C)OC(=O)ON  69.9 ± 0.8